Calculated reactions (gas phase, no zero-point energy; closed-shell steps only)

Reactions of C#CSC1(OC)N=C1C
→ COC1=NC1(C)C=C=S: Ea = 122 ± 3 kJ/mol
→ C#CSC1=NC1C.C=O: Ea = 225 ± 3 kJ/mol

Reactions of C[C@@H]1CC(=C=N)[C@@H]1F
→ CC1C=C(C#N)C1.F: Ea = 202 ± 2 kJ/mol
→ C[C@@H]1C[C@]2(C=N2)[C@@H]1F: Ea = 272 ± 2 kJ/mol

Reactions of NC1CC=C1CNF
→ C=C/C(=C/N)CNF: Ea = 114 ± 2 kJ/mol
→ C=C/C(=C\N)CNF: Ea = 173 ± 2 kJ/mol
→ F.N=CC1=CCC1N: Ea = 192 ± 2 kJ/mol
→ N=CC/C=C/CNF: Ea = 268 ± 2 kJ/mol
→ FNC[C@@]12CC[C@@H]1N2: Ea = 342 ± 2 kJ/mol
→ C/C=C(\C=N)CNF: Ea = 370 ± 2 kJ/mol

Reactions of CCC[C@@H](N)[C@H](N)C(C)=S
→ CCC[C@]1(N)[C@H](N)[C@]1(C)S: Ea = 290 ± 3 kJ/mol
→ CC/C=C/C(N)C(C)=S.N: Ea = 318 ± 3 kJ/mol

Reactions of C=C1COCNC(=C)C1
→ C=C(C)CC(=C)NC=O: Ea = 220 ± 3 kJ/mol
→ C=C1COCN=C(C)C1: Ea = 266 ± 3 kJ/mol
→ C#CCOCNC(=C)C: Ea = 321 ± 3 kJ/mol
→ C1N[C@@]23CC[C@]2(CO1)C3: Ea = 330 ± 9 kJ/mol
→ C=C1CC2(C)COCN12: Ea = 332 ± 3 kJ/mol
→ C1N[C@@]23CC[C@@]2(CO1)C3: Ea = 342 ± 9 kJ/mol

Reactions of C/C=C(\OCN)O/N=C/ON
→ C=N.CCC(=O)O/N=C/ON: Ea = 115 ± 3 kJ/mol
→ C#N.CCC(=O)OCN.N=O: Ea = 341 ± 3 kJ/mol